Easiest reactions found, calculated (gas phase, electronic energies; reactants and products apart; from a machine-learned potential)

CC(=C=NN(C)C)OCN
* C=NC.CC(C#N)OCN, activation energy 107 ± 3 kJ/mol, ΔE = -104 ± 3 kJ/mol
* C=N.CC(=O)/C=N/N(C)C, activation energy 153 ± 3 kJ/mol, ΔE = -39 ± 3 kJ/mol
* CC(=O)/C(CN)=N\N(C)C, activation energy 218 ± 3 kJ/mol, ΔE = -109 ± 3 kJ/mol  ([1,3] shift of a group)
* CC#CNN(C)C.NC=O, activation energy 243 ± 3 kJ/mol, ΔE = +31 ± 3 kJ/mol
C/N=C(C)\N=N/[C@H](Cl)[C@H](C)S
* C/N=C(C)\N=[NH+]/[C@H](Cl)[C@H](C)[S-], activation energy 121 ± 3 kJ/mol, ΔE = +101 ± 3 kJ/mol  ([1,4] hydrogen shift)
* C=N/C(C)=N\N[C@H](Cl)[C@H](C)S, activation energy 145 ± 3 kJ/mol, ΔE = -47 ± 3 kJ/mol  ([1,5] hydrogen shift)
* C/N=C(C)\[NH+]=N/[C@H](Cl)[C@H](C)[S-], activation energy 170 ± 3 kJ/mol, ΔE = +110 ± 3 kJ/mol  ([1,5] hydrogen shift)
* CN/C(C)=N\N=C(/Cl)C(C)S, activation energy 236 ± 9 kJ/mol, ΔE = -88 ± 3 kJ/mol  ([1,5] hydrogen shift)
* C/N=C(/C)N/N=C/Cl.C=CS, activation energy 246 ± 3 kJ/mol, ΔE = +89 ± 3 kJ/mol
O=C(F)CBr.c1ccoc1
* F[C@]1(CBr)O[C@@H]2C=C[C@H]1O2, activation energy 123 ± 3 kJ/mol, ΔE = +41 ± 3 kJ/mol  ([4+2] cycloaddition)
* F/C(=C/Br)OC1C=COC1, activation energy 191 ± 3 kJ/mol, ΔE = +108 ± 3 kJ/mol  (addition)
* F/C(=C\Br)OC1CC=CO1, activation energy 204 ± 3 kJ/mol, ΔE = +84 ± 3 kJ/mol  (addition)
* O=C(F)[C@H](Br)[C@H]1C=CCO1, activation energy 213 ± 3 kJ/mol, ΔE = -23 ± 3 kJ/mol  (addition)
* O=C(F)[C@H](Br)[C@@H]1C=CCO1, activation energy 223 ± 3 kJ/mol, ΔE = -19 ± 3 kJ/mol  (addition)
* OC(F)(CBr)c1ccco1, activation energy 257 ± 3 kJ/mol, ΔE = -40 ± 3 kJ/mol  (addition)
* OC(F)(CBr)c1ccoc1, activation energy 274 ± 3 kJ/mol, ΔE = -41 ± 3 kJ/mol  (addition)
C=C/N=C(/N)C1=CB1O
* NC1=C=CB(O)CC=N1, activation energy 130 ± 3 kJ/mol, ΔE = -25 ± 3 kJ/mol  ([1,5] shift of a group)